Isomers, calculated energies in eV (gas phase, no zero-point energy; best shapes found; ±0.03 eV)

CC1=CC(OC/C=C\[SiH3])=CC1  0.00
C=CC(C#CC)OC/C=C\[SiH3]  1.72
C=C=C1[C@@H](C)[C@@H]1OC/C=C\[SiH3]  2.31

C#C[C@@H]1CCO[C@H](C=C)[SiH2]1  0.00
C=C=C/C=C/OC([SiH3])C=C  0.85
C#C/C=C/COC([SiH3])C=C  1.05